[1,2] hydrogen shift, calculated (gas phase, no zero-point energy; closed-shell steps only; from a machine-learned potential)

barrier, reaction energy in kJ/mol
- CN1C=C=NC1Cl → Cn1c[c-][nH+]c1Cl: 139 ± 9, -134 ± 9
- OB1CC=CO1 → O[BH-]1C=CC=[O+]1: 198 ± 2, 173 ± 2
- BC1=NCOC1(C)C → [BH2-]=C1[NH+]=COC1(C)C: 217 ± 3, 19 ± 2
- CCCC(C)N(S)C#CO → CCCC(C)[N+](S)=C=C[O-]: 231 ± 3, -38 ± 3
- CC1(C(=O)Cl)OC=NO1 → CC1(C(=O)Cl)O[C]NO1: 278 ± 3, 127 ± 3
- CC1(C)OCC=NS1 → CC1(C)OC[C]NS1: 321 ± 2, 148 ± 2